Computed reactions, easiest found (electronic energies, gas phase; reactants and products apart; closed-shell steps only)

Reactions of C=C/C=C/N(C)C.CNC

| product | barrier (kJ/mol) | reaction energy (kJ/mol) |
|---|---|---|
| C/C=C\C(CNC)N(C)C | 235 ± 3 | -65 ± 3 |
| C/C=C/C(N(C)C)N(C)C | 251 ± 3 | -61 ± 3 |
| CN(C)C[C@@H]1C[C@@H]1N(C)C | 335 ± 4 | -27 ± 3 |
| CN(C)/C=C/CCN(C)C | 364 ± 3 | -63 ± 3 |

Reactions of C=C/C=C\C1CO1

| product | barrier (kJ/mol) | reaction energy (kJ/mol) |
|---|---|---|
| C1=C[C@@H]2O[C@@H]2CC1 | 172 ± 1 | -93 ± 1 |
| C/C=C\C=C1\CO1 | 179 ± 2 | 17 ± 1 |
| C=CC/C=C\C=O | 211 ± 8 | -85 ± 1 |
| C1=CCCOC=C1 | 220 ± 8 | -114 ± 1 |

Reactions of C/C=C\S(C)=O.O

| product | barrier (kJ/mol) | reaction energy (kJ/mol) |
|---|---|---|
| CC(O)[CH-][S+](C)O | 124 ± 2 | 46 ± 2 |
| CCC(O)S(C)=O | 245 ± 2 | -78 ± 2 |

Reactions of C/C=C/C(O)B(C)C

| product | barrier (kJ/mol) | reaction energy (kJ/mol) |
|---|---|---|
| CB(C)C(C)/C=C/O | 62 ± 3 | -6 ± 2 |
| CC[C@@H]1O[C@H]1B(C)C | 305 ± 2 | 33 ± 2 |
| CC=C=CB(C)C.O | 317 ± 2 | 64 ± 2 |